Computed reactant, transition state and product (gas phase, no zero-point energy; ±3 kJ/mol)

C[C@@H]1C[C@@]1(F)C#CN=C=O → C=CCC(F)=C=CN=C=O

Start (Å)
C -1.9 -1.7 -0.6
C -1.0 -0.9 0.3
C -1.4 0.4 0.9
C -0.5 0.5 -0.2
F -1.0 0.9 -1.4
C 0.9 0.9 -0.0
C 2.0 1.2 0.1
N 3.3 1.6 0.3
C 4.4 1.3 0.1
O 5.6 1.1 -0.0
H -2.6 -1.0 -1.1
H -1.4 -2.2 -1.3
H -2.5 -2.3 0.1
H -0.2 -1.4 0.8
H -2.4 0.7 0.7
H -1.1 0.7 1.9

Saddle point (Å), 224 kJ/mol above the start
C -0.7 -1.4 -0.1
C -1.1 -0.7 1.1
C -1.6 0.7 1.1
C -0.9 1.5 0.0
F -1.7 2.2 -0.8
C 0.4 1.3 -0.4
C 1.3 0.5 -0.7
N 2.7 0.4 -0.6
C 3.6 -0.3 -1.0
O 4.5 -0.9 -1.4
H -1.3 -1.1 -1.0
H 0.4 -0.9 -0.5
H -0.6 -2.4 -0.0
H -0.7 -1.1 2.0
H -2.6 0.8 0.9
H -1.4 1.2 2.1

Product (Å), -39 kJ/mol from the start
C -1.8 -1.9 0.4
C -1.2 -0.9 0.9
C -1.7 0.5 0.7
C -0.6 1.4 0.0
F -1.0 2.7 -0.1
C 0.5 1.0 -0.5
C 1.6 0.6 -1.0
N 2.8 0.5 -0.3
C 3.9 0.1 -0.6
O 5.0 -0.2 -0.7
H -2.7 -1.8 -0.2
H 1.6 0.2 -2.0
H -1.4 -2.9 0.6
H -0.3 -1.0 1.5
H -2.6 0.6 0.1
H -1.9 1.0 1.7

Changing bonds at start, saddle and product (Å; atoms numbered as listed): C1–H12 1.09, 1.20, 4.72; C2–C4 1.50, 2.43, 2.49; C7–H12 5.04, 1.73, 1.08